Computed reactions, easiest found (gas phase, electronic energies; reactants and products apart; closed-shell steps only; ±0.6 kcal/mol)

reactant: CN1NCC1S.S=C1NCC1Cl
product: CN1NC[C@H]1S[C@]1([S-])[NH2+]C[C@H]1Cl
reaction energy: 7 kcal/mol
barrier: 38 kcal/mol

reactant: C=Cc1ccc(CC)s1
product: C=CC=C=CC(=S)CC
reaction energy: 47 kcal/mol
barrier: 104 kcal/mol

reactant: C=Cc1ccc(CC)s1
product: CCC1C=CC2(C=C2)S1
reaction energy: 53 kcal/mol
barrier: 110 kcal/mol

reactant: N=C(/N=C1\C=NC1)OBr
product: BrOC1=N[C@]23CN2[C@H]3N1
reaction energy: 15 kcal/mol
barrier: 37 kcal/mol

reactant: N=C(/N=C1\C=NC1)OBr
product: C=NC=C=NC(=N)OBr
reaction energy: 7 kcal/mol
barrier: 39 kcal/mol

reactant: N=C(/N=C1\C=NC1)OBr
product: N#COBr.N=C1C=NC1
reaction energy: 29 kcal/mol
barrier: 64 kcal/mol

reactant: N=C(/N=C1\C=NC1)OBr
product: [C-]#[N+]C/C=N/C(=N)OBr
reaction energy: -4 kcal/mol
barrier: 68 kcal/mol

reactant: N=C(/N=C1\C=NC1)OBr
product: N/C(=N\C12[C]N1C2)OBr
reaction energy: 43 kcal/mol
barrier: 70 kcal/mol

reactant: N=C(/N=C1\C=NC1)OBr
product: N=C=NC12[C]N1C2.OBr
reaction energy: 77 kcal/mol
barrier: 78 kcal/mol

reactant: CC(C)=C(O)/C=N\CF
product: CC(C)/C(O)=C\N=C\F
reaction energy: -8 kcal/mol
barrier: 35 kcal/mol

reactant: CS(=O)(=O)c1ccc(C(F)(F)F)s1
product: C=S(=O)(O)c1ccc(C(F)(F)F)s1
reaction energy: 48 kcal/mol
barrier: 65 kcal/mol

reactant: CS(=O)(=O)c1ccc(C(F)(F)F)s1
product: O=S1(=O)C[C@]12C=C[C@H](C(F)(F)F)S2
reaction energy: 36 kcal/mol
barrier: 83 kcal/mol

reactant: CS(=O)(=O)c1ccc(C(F)(F)F)s1
product: CS1(=O)=C2C=CC(C(F)(F)F)(O1)S2
reaction energy: 77 kcal/mol
barrier: 85 kcal/mol

reactant: CC1=N[C@H](O)[C@]1(F)CF
product: CC(/N=C/O)=C(\F)CF
reaction energy: -10 kcal/mol
barrier: 25 kcal/mol

reactant: CC1=N[C@H](O)[C@]1(F)CF
product: CC(=N)C(F)(C=O)CF
reaction energy: -9 kcal/mol
barrier: 59 kcal/mol

reactant: CC1=N[C@H](O)[C@]1(F)CF
product: C/C(=N/C=O)C(F)CF
reaction energy: -13 kcal/mol
barrier: 81 kcal/mol